Calculated reactions, lowest barriers found (gas phase, no zero-point energy; products apart; machine-learned potential)

# C=C(C)PCC
* C=C.CC(C)=P, Ea = 2.19 ± 0.02 eV, energy change 1.14 ± 0.02 eV  (loss of ethylene)
* CCP1CC1C, Ea = 2.37 ± 0.09 eV, energy change -0.13 ± 0.02 eV
* CCP=C(C)C, Ea = 2.56 ± 0.02 eV, energy change -0.07 ± 0.02 eV  ([1,3] hydrogen shift)
* C.C=PC(=C)C, Ea = 3.91 ± 0.09 eV, energy change 0.78 ± 0.02 eV  (loss of methane)
* C.C=C=PCC, Ea = 4.30 ± 0.09 eV, energy change 1.23 ± 0.02 eV  (loss of methane)